Lowest calculated barriers found (gas phase, no zero-point energy; products apart; closed-shell steps only; from a machine-learned potential)

Reactions of COC1(OC)CCCS1

| product | barrier (kcal/mol) | reaction energy (kcal/mol) |
|---|---|---|
| CO[C-]1CCC[S+]1OC | 70 ± 1 | +52 ± 1 |
| CO.COC1=CCCS1 | 72 ± 1 | +21 ± 1 |
| COC.O=C1CCCS1 | 76 ± 1 | 0 ± 1 |
| C=CCC(S)(OC)OC | 81 ± 2 | +21 ± 1 |
| COCCCC(=S)OC | 82 ± 1 | +7 ± 1 |